Calculated reactions, lowest barriers found (gas phase, no zero-point energy; reactants and products apart)

CNCC1(O)CCCN1

| product | barrier (kcal/mol) | reaction energy (kcal/mol) | kind |
|---|---|---|---|
| CNCC(=O)CCCN | 33.8 ± 0.6 | 5.4 ± 0.6 |  |
| CNCC1=CCCN1.O | 51.4 ± 0.6 | 16.4 ± 0.6 | loss of water |
| CNCC1=NCCC1.O | 54.8 ± 0.6 | 10.5 ± 0.6 | loss of water |
| CN/C=C(\O)CCCN | 66.1 ± 0.6 | 13.3 ± 0.6 |  |
| CNCC1(O)C[CH-]C[NH2+]1 | 77.3 ± 0.6 | 64.5 ± 0.6 | hydrogen shift |
| C=NC(O)(CC)CNC | 104.8 ± 0.6 | 12.7 ± 0.6 |  |

CC(C)(Cl)C1=CC1=N

| product | barrier (kcal/mol) | reaction energy (kcal/mol) | kind |
|---|---|---|---|
| CC(C)=C=CC#N.Cl | 35.4 ± 0.6 | -16.8 ± 0.6 | loss of hydrogen chloride |
| CC(C)(Cl)/C=C/C#N | 59.5 ± 0.6 | -46.7 ± 0.6 |  |
| C[C@@]1(Cl)C[C@@]12C=C2N | 82.5 ± 0.7 | 18.6 ± 0.6 |  |

C/C=C/C(=O)P

| product | barrier (kcal/mol) | reaction energy (kcal/mol) | kind |
|---|---|---|---|
| C/C=C/C(O)=P | 44.4 ± 0.4 | 3.6 ± 0.4 | [1,3] hydrogen shift |
| CCC1PC1=O | 54.8 ± 0.5 | 10.8 ± 0.4 |  |
| CC1CC(=O)P1 | 60.6 ± 0.4 | -3.8 ± 0.4 |  |
| C=C/C=C(\O)P | 67.7 ± 0.4 | 9.8 ± 0.4 | [1,5] hydrogen shift |
| C/C=C/C1OP1 | 68.3 ± 2.0 | 8.5 ± 0.4 |  |
| CC=C=C(O)P | 69.7 ± 0.4 | 26.3 ± 0.4 | [1,3] hydrogen shift |

OC1CC(=CP)C1

| product | barrier (kcal/mol) | reaction energy (kcal/mol) | kind |
|---|---|---|---|
| C=C(CP)CC=O | 42.8 ± 0.5 | -13.5 ± 0.5 |  |
| O[C@H]1C[C@]2(CP2)C1 | 49.3 ± 2.1 | -2.6 ± 0.5 |  |
| O.P/C=C1/C=CC1 | 69.4 ± 0.5 | 15.6 ± 0.5 | loss of water |
| C/C(=C\P)CC=O | 76.4 ± 0.5 | -14.2 ± 0.5 |  |

C=C(O)ON(CC)C(C)=O

| product | barrier (kcal/mol) | reaction energy (kcal/mol) | kind |
|---|---|---|---|
| C=C=O.CC/[N+]([O-])=C(\C)O | 23.0 ± 0.7 | 21.9 ± 0.7 | loss of ketene |
| C/C=N\C(C)=O.CC(=O)O | 28.6 ± 0.7 | -42.7 ± 0.7 | loss of acetic acid |
| C=C=O.CCN(O)C(C)=O | 48.1 ± 0.7 | 11.5 ± 0.7 | loss of ketene |
| CCN(OC(C)=O)C(C)=O | 51.6 ± 0.7 | -23.4 ± 0.7 | [1,3] hydrogen shift |

C=CC(N)C=S.CCC1=NC1O

| product | barrier (kcal/mol) | reaction energy (kcal/mol) | kind |
|---|---|---|---|
| C=C[C@@H](N)CSN1/C(=C\C)[C@H]1O | 29.4 ± 0.8 | -5.7 ± 0.8 | addition |
| CCC1=N[C@@H]1O[C@H](C)[C@@H](N)C=S | 50.6 ± 0.8 | -18.9 ± 0.9 | addition |

C/N=C(\O)C(=O)C(C)N

| product | barrier (kcal/mol) | reaction energy (kcal/mol) | kind |
|---|---|---|---|
| C[C@@H](N)[C@]1(O)C(=O)N1C | 39.5 ± 0.6 | 28.6 ± 0.6 |  |
| CC(N)C(=O)O.[C-]#[N+]C | 62.4 ± 0.6 | 15.5 ± 0.6 |  |
| C/N=C(\O)[C@@]1(O)N[C@@H]1C | 73.5 ± 2.1 | 22.4 ± 0.6 |  |
| C=N/C(O)=C(/O)C(C)N | 91.4 ± 0.6 | 14.4 ± 0.6 | [1,5] hydrogen shift |

C=C(C)SNO.O=C(F)N1OO1

| product | barrier (kcal/mol) | reaction energy (kcal/mol) | kind |
|---|---|---|---|
| C/C(CON([O-])C(=O)F)=[S+]\NO | 8.0 ± 0.9 | -45.1 ± 2.2 |  |
| C=C(C)SN(O)C(O)(F)N1OO1 | 32.0 ± 0.9 | -11.6 ± 0.8 | addition |